Loss of ethane: 10 computed examples (gas phase, electronic energies; closed-shell steps only; machine-learned potential)

barrier in eV
CCS/N=C\CO → CC.O/C=C\N=S: 3.20 ± 0.03
C=C(N(S)SC)C(C)(S)CC → C=C(C(C)=S)N(S)SC.CC: 3.35 ± 0.03
CCC1CNC=C1C → CC.CC1=CCN=C1: 3.45 ± 0.03
CCC(O)C(O)=C=O → CC.O=C=C(O)C=O: 3.70 ± 0.01
CCC(O)(CC)C(C)OCl → CC.CCC(=O)C(C)OCl: 3.75 ± 0.03
C=C(CN)C(O)(CC)OC → C=C(CN)C(=O)OC.CC: 3.76 ± 0.03
CBCCOC(O)CC → CBCCOC=O.CC: 3.89 ± 0.03
C=CC(N)(CC)N1CC1 → C=CC(=N)N1CC1.CC: 4.18 ± 0.03
CCC(C)(CCCl)NS → C=C(CCCl)NS.CC: 4.66 ± 0.03
C=C(O)[C@H](C)[C@H](N)CC → C=C(O)C(C)C=N.CC: 4.70 ± 0.03